Loss of carbon dioxide: 5 computed examples (gas phase, electronic energies; products apart; closed-shell steps only; from a machine-learned potential, ±0.03 eV)

(barrier, reaction energy; eV)
O=C(O)Cc1ccon1>>Cc1ccon1.O=C=O  3.31  -0.31
O=C1NCC(Br)O1>>N=CCBr.O=C=O  3.64  0.16
O=C(O)c1ccon1>>O=C=O.c1cnoc1  3.23  -0.28
CC1=CCP(C(=O)O)C1N>>C[C@H]1[C@H](N)P2C[C@@H]12.O=C=O  2.61  0.41
CNC(C#N)(SC)C(=O)O>>CNC(=C=N)SC.O=C=O  1.95  0.60